Calculated reactions, lowest barriers found (gas phase, no zero-point energy; products apart; ±0.4 kcal/mol)

N/C(O)=N/CO

| product | reaction energy (kcal/mol) | barrier (kcal/mol) |
|---|---|---|
| C=NC(N)=O.O | 4.7 | 19.0 |
| NC(=O)/N=C/O.[H][H] | 10.1 | 46.6 |
| N=C(O)NCO | -0.1 | 47.4 |
| C=O.N=C(N)O | 18.4 | 49.8 |
| N=C=NCO.O | 25.7 | 62.0 |